Computed reactions and their energies (electronic energies, gas phase; from a machine-learned potential, ±2 kJ/mol)

From C=CC(C)(C)SN
→ CC(C)=CCSN: ΔE -3 kJ/mol
→ CC1(C)SC1CN: ΔE -38 kJ/mol